Loss of methane, calculated barrier (gas phase, no zero-point energy; closed-shell steps only)

barrier in kcal/mol
CBC(C)C#N>>C.N#CC1BC1  50 ± 1
CCNCC1(C)CN1C>>C.C=NCC1(C)CN1C  87 ± 2
CC(C)(S)N1CCC1F>>C.CC(=S)N1CCC1F  87 ± 2
CO[C@@](C)(N)[C@@H](F)SCF>>C.COC(=N)C(F)SCF  88 ± 2